Computed reactant, transition state and product (electronic energies, gas phase; ±0.6 kcal/mol)

C=CC(C)[OH2+] → CCC(C)=[OH+]

Reactant (Å):
C 0.564 -0.980 1.259
C 0.096 -0.449 -0.060
O 1.455 -0.060 -0.827
C -0.757 0.752 -0.045
C -1.805 0.866 -0.866
H 0.971 -0.186 1.886
H 1.290 -1.780 1.140
H -0.307 -1.386 1.771
H -0.262 -1.218 -0.737
H 1.272 0.558 -1.554
H 2.103 0.350 -0.232
H -0.528 1.519 0.684
H -2.055 0.088 -1.576
H -2.452 1.729 -0.828

Transition state (Å), 28.9 kcal/mol above it:
C 0.724 -0.825 1.395
C 0.025 -0.658 0.072
O 0.927 -0.238 -1.004
C -0.919 0.526 0.022
C -1.278 1.039 -1.189
H 1.215 0.099 1.700
H 1.462 -1.622 1.333
H 0.000 -1.102 2.159
H -0.467 -1.573 -0.256
H 0.115 0.949 -1.040
H 1.857 -0.341 -0.763
H -1.114 1.087 0.929
H -1.207 0.458 -2.102
H -1.755 2.006 -1.243

Product (Å), at -23.1 kcal/mol:
C 0.915 -0.988 1.368
C 0.513 -0.150 0.227
O 1.374 0.280 -0.605
C -0.886 0.218 -0.022
C -1.184 0.850 -1.369
H 1.955 -0.839 1.650
H 0.782 -2.029 1.053
H 0.254 -0.821 2.215
H -1.487 -0.674 0.182
H -0.638 1.780 -1.502
H 2.287 0.034 -0.380
H -1.129 0.893 0.812
H -0.926 0.179 -2.184
H -2.246 1.068 -1.431

Changing bonds at start, saddle and product (Å; atoms numbered as listed): C2–H9 1.09, 1.09, 2.07; O3–H10 0.97, 1.44, 2.66; C4–H9 2.15, 2.16, 1.09; C5–H10 3.17, 1.40, 1.09


OC1C/C(=C/CP)CO1 → O=CC/C(=C/CP)CO

Reactant (Å):
O -2.063 -1.235 1.308
C -2.006 -1.295 -0.096
C -0.583 -1.655 -0.481
C 0.075 -0.301 -0.509
C 1.376 -0.035 -0.414
C 1.950 1.343 -0.400
P 2.418 1.973 1.289
C -1.032 0.719 -0.607
O -2.244 -0.037 -0.681
H -2.934 -0.907 1.546
H -2.772 -1.962 -0.488
H -0.584 -2.109 -1.472
H -0.130 -2.343 0.229
H 2.076 -0.856 -0.298
H 1.253 2.070 -0.819
H 2.857 1.397 -1.004
H 1.218 1.608 1.941
H 3.099 0.812 1.721
H -0.975 1.335 -1.504
H -1.049 1.374 0.269

Transition state (Å), 44.9 kcal/mol above it:
O -2.576 -0.575 -1.692
C -2.515 -0.596 -0.384
C -1.718 0.475 0.334
C -0.277 0.166 0.043
C 0.681 1.061 -0.198
C 2.118 0.756 -0.451
P 3.237 1.044 1.009
C -0.125 -1.330 0.044
O -1.393 -1.864 -0.375
H -1.692 -1.519 -1.454
H -3.361 -1.016 0.166
H -1.913 0.424 1.407
H -2.016 1.452 -0.039
H 0.416 2.112 -0.167
H 2.268 -0.281 -0.753
H 2.508 1.378 -1.258
H 2.714 2.305 1.376
H 2.446 0.355 1.959
H 0.071 -1.715 1.046
H 0.648 -1.693 -0.629

Product (Å), at 7.4 kcal/mol:
O -2.542 -0.514 -1.576
C -2.751 0.029 -0.518
C -1.714 0.293 0.545
C -0.306 -0.043 0.145
C 0.509 0.922 -0.302
C 1.927 0.779 -0.740
P 3.185 1.240 0.553
C 0.094 -1.483 0.294
O -0.910 -2.379 -0.149
H -1.247 -2.045 -0.986
H -3.767 0.381 -0.270
H -2.028 -0.274 1.427
H -1.804 1.350 0.813
H 0.124 1.937 -0.317
H 2.165 -0.236 -1.056
H 2.124 1.428 -1.595
H 2.568 2.444 0.965
H 2.611 0.497 1.610
H 0.242 -1.709 1.353
H 1.041 -1.679 -0.214

Changing bonds at start, saddle and product (Å; atoms numbered as listed): O1–H10 0.96, 1.31, 2.09; C2–O9 1.41, 1.69, 3.05; O9–H10 2.49, 1.17, 0.96


CCC(=C=CN)N=O → CC/C(=C/C=N)N=O ([1,3] hydrogen shift)

Reactant (Å):
C 2.246 0.775 0.425
C 1.425 -0.363 -0.181
C 0.061 -0.461 0.436
C -1.058 0.005 -0.083
C -2.153 0.499 -0.608
N -2.996 -0.147 -1.517
N -0.102 -1.095 1.730
O 0.938 -1.535 2.185
H 2.387 0.624 1.494
H 3.227 0.830 -0.043
H 1.743 1.729 0.276
H 1.943 -1.310 -0.029
H 1.302 -0.210 -1.251
H -2.420 1.523 -0.379
H -3.963 0.111 -1.411
H -2.888 -1.148 -1.529

Transition state (Å), 47.6 kcal/mol above it:
C 2.327 0.751 0.006
C 1.446 -0.464 -0.289
C 0.047 -0.296 0.206
C -1.041 -0.102 -0.577
C -2.376 0.014 -0.017
N -3.152 -0.084 -1.050
N -0.219 -0.370 1.618
O 0.755 -0.649 2.302
H 2.420 0.914 1.076
H 3.326 0.601 -0.402
H 1.908 1.650 -0.446
H 1.884 -1.346 0.178
H 1.392 -0.635 -1.363
H -2.729 0.148 0.999
H -4.165 -0.122 -0.991
H -2.130 -0.187 -1.733

Product (Å), at -17.6 kcal/mol:
C 2.200 0.781 -0.060
C 1.402 -0.502 -0.300
C -0.004 -0.393 0.190
C -1.084 -0.211 -0.600
C -2.459 -0.057 -0.133
N -3.375 0.124 -1.008
N -0.284 -0.458 1.597
O 0.704 -0.657 2.283
H 2.256 1.010 1.002
H 3.214 0.671 -0.438
H 1.736 1.624 -0.570
H 1.889 -1.335 0.208
H 1.375 -0.729 -1.365
H -2.640 -0.100 0.938
H -4.280 0.221 -0.553
H -0.958 -0.164 -1.675

Changing bonds at start, saddle and product (Å; atoms numbered as listed): N6–H16 1.01, 1.23, 2.52; C4–H16 2.60, 1.59, 1.08